Computed reactions, easiest found (gas phase, electronic energies; reactants and products apart; closed-shell steps only)

product, reaction energy, barrier (kcal/mol)

Start: NC(/C=C/O)CCO
NC(CC=O)CCO	-10 ± 1	60 ± 1
N[C@H]1CCO[C@@H](O)C1	-19 ± 1	60 ± 1
C=CC(N)/C=C/O.O	13 ± 1	73 ± 1
[NH3+]C(/[C-]=C/O)CCO	71 ± 1	73 ± 1
C#CC(N)CCO.O	27 ± 1	86 ± 1
C=CO.N=CCCO	15 ± 1	89 ± 1
C=O.CC(N)/C=C/O	18 ± 1	92 ± 1

Start: O=C=C1C=C[C]N1
N=C=CC=C=C=O	0 ± 1	19 ± 1
O=C=C1C=CC=N1	-42 ± 1	38 ± 1

Start: CCCC(=O)OCOCS
C=S.CCCC(=O)OCO	16 ± 1	47 ± 1
CC/C=C(/O)OCOCS	28 ± 1	76 ± 1
CCC[C@]1(O)OCO[C@H]1S	7 ± 1	85 ± 1
C=C.CC(=O)OCOCS	27 ± 1	96 ± 2

Start: CC(C)O/C=N/CN
C=CC.NCNC=O	4 ± 1	49 ± 1
C=NC(N)OC(C)C	7 ± 1	62 ± 1
C=CC.NC/N=C/O	18 ± 1	67 ± 1
C=N.CC(C)OC=N	17 ± 1	67 ± 1
CCC.NCN=C=O	-6 ± 1	84 ± 2

Start: CN=C1CCC1.OCC1N=C1F
C=NC1([C@]2(F)N[C@@H]2CO)CCC1	-32 ± 1	33 ± 1

Start: C[C@@H]1C[C@@](S)(ON)C1
CC1CC(=S)C1.NO	16 ± 1	41 ± 1
CC1C=C(ON)C1.S	24 ± 1	53 ± 1
CC(C)CC(=S)ON	-18 ± 1	64 ± 1
CC1C=C(S)C1.NO	22 ± 1	69 ± 1